[1,4] shift of a group, calculated reaction energy and barrier (gas phase, no zero-point energy; closed-shell steps only; from a machine-learned potential, ±0.03 eV)

reaction energy, barrier in eV
C=C/C(Cl)=C(C=O)/N=N\C[SiH3] → O=CC/C=C(/Cl)[C]/N=N/C[SiH3]: 0.63, 1.88
CON/C(C)=C/Br → C/C(=[NH+]/[O-])C(C)Br: -0.68, 2.26
C=C(C(=O)F)N(C)CO → C=[N+](C)/C(CO)=C(\[O-])F: 0.82, 2.44
C=C(CCl)/N=C\F → [CH]/N=C(/CF)CCl: 1.56, 3.36